Calculated relative energies of isomers, kcal/mol (gas phase, no zero-point energy; best shapes found; ±0.5 kcal/mol)

isomer,energy
C=C(C)P=S,0
C=C1CP1S,21
C#CCPS,28